Lowest calculated barriers found (electronic energies, gas phase; products apart; ±4 kJ/mol)

product, barrier, reaction energy (kJ/mol)

From CSCNC(=O)Cc1ccco1
CSC/N=C(/O)Cc1ccco1	211	66  ([1,3] hydrogen shift)
C=NC(=O)Cc1ccco1.CS	247	145  (loss of methanethiol)
CSCNC(=O)C=C=C/C=C\O	348	147
CSCN=C=O.Cc1ccco1	365	83
C=C=CC(=O)CC(=O)NCSC	389	107